[1,2] hydrogen shift: 6 computed examples (electronic energies, gas phase; closed-shell steps only)

(barrier, reaction energy; kcal/mol)
BrC#C[N-]C1=NC[N+]#C1>>BrC#C[N-]C1=C=NC=[NH+]1  40.5 ± 2.1  -9.9 ± 2.2
CCC(C)CN=S>>CCC(C)/C=[NH+]/[S-]  46.8 ± 2.1  -12.3 ± 2.1
C=NP/C(=C\C)OC>>C=[NH+][P-]/C(=C\C)OC  52.5 ± 0.6  11.6 ± 0.6
CNC#CC#CNC>>C/N=C\C#C[C]NC  69.9 ± 0.6  6.2 ± 0.6
C#CCOC#CN>>C#CCO[C]C=N  72.0 ± 0.5  13.3 ± 0.5
C[C@@H]1C=N[C@H](S)[C@]1(C)F>>C[C@@H]1[CH-][NH+]=C(S)[C@]1(C)F  72.5 ± 0.6  28.1 ± 0.6